COC(=O)/C=C/CC#N with 10 partners: lowest calculated barriers found (electronic energies, gas phase; relative to separate molecules; closed-shell steps only; from a machine-learned potential, ±0.8 kcal/mol)

barrier and reaction energy in kcal/mol
methylamine → CNC(O)(/C=C/CC#N)OC   40   +4
phenol → COC(=O)[C@@H](/C=C/C#N)[C@]1(O)C=CC=CC1   44   +11
methyl vinyl ether → COC1=C[C@@H](CC#N)C[C@H](OC)O1   28   -16
methylborane → CBC(CCC#N)C(=O)OC   -3   -35
ammonia → COC(=O)CC(N)CC#N   42   -17
cyclopentadiene → COC(=O)[C@@H]1[C@@H](CC#N)[C@@H]2C=C[C@H]1C2   16   -28
dimethylborane → COC(=O)/C=C/CC#[N+][BH-](C)C   0   -8
hydroxylamine → COC(=O)/C=C/CC(=N)NO   54   -12
1,3-butadiene → C=CC(C)N=C=C/C=C/C(=O)OC   37   +2
methanol → CO/C(O)=C/C(CC#N)OC   29   +6